Calculated reactions, lowest barriers found (gas phase, no zero-point energy; reactants and products apart; closed-shell steps only)

C/C=C\C1CC1
  C=C/C=C\CC   barrier 60.3 ± 2.0 kcal/mol; reaction energy -8.2 ± 0.2 kcal/mol
  C/C=C\C=C\C   barrier 61.1 ± 2.0 kcal/mol; reaction energy -11.0 ± 0.2 kcal/mol
  C=CC/C=C\C   barrier 61.4 ± 2.0 kcal/mol; reaction energy -4.2 ± 0.2 kcal/mol
  CC1C=CCC1   barrier 61.4 ± 2.0 kcal/mol; reaction energy -22.7 ± 0.2 kcal/mol  ([1,3] shift of a group)
  C=C/C=C/CC   barrier 64.3 ± 0.2 kcal/mol; reaction energy -9.4 ± 0.2 kcal/mol
  C=CC=C1CC1.[H][H]   barrier 74.8 ± 0.3 kcal/mol; reaction energy 43.6 ± 0.2 kcal/mol  (loss of hydrogen)

* * *

C=CNCNO.N#C[C@@H]1C[C@H]1O
  ONCN[C@H]1CN=C=CC[C@H]1O   barrier 62.7 ± 0.9 kcal/mol; reaction energy -0.9 ± 0.8 kcal/mol